Dissociation: 8 computed examples (electronic energies, gas phase; products apart, ions in contact; closed-shell steps only)

reaction energy in kJ/mol
CCCCSSN | CCCC[S-].[NH2+]=S | +221 ± 9
CCN(O)C(S)(Br)OC | CC/[N+](O)=C(\S)OC.[Br-] | +2 ± 3
CC1(Cl)CCNCN1 | CC1=[NH+]CNCC1.[Cl-] | +19 ± 2
C/C(=C/C(=O)Cl)N(C)O | C/C(C=C=O)=[N+](\C)O.[Cl-] | +135 ± 3
COCC(N)=C=C(O)OOS | COCC(N)=C=C([O-])O.O=[SH+] | -152 ± 9
CC(C)[C@H]([C@@H](C)[O-])[N+](=O)F | CC(C)/C=[N+](/[O-])F.CC=O | -98 ± 3
BrC1=N[C@H]2C[C@@H]1O2 | C1#[N+][C@H]2C[C@@H]1O2.[Br-] | +330 ± 9
CNC(C)=C=C=C=NOC | C/[NH+]=C(\C)C#CC#N.C[O-] | +48 ± 9